[1,5] shift of a group: 12 computed examples (gas phase, no zero-point energy; closed-shell steps only)

(reaction energy, barrier; kcal/mol)
- [SiH3]CC(Cl)c1ccco1 → [SiH3]C/C=C1/C=CC(Cl)O1: 8.7 ± 0.6, 40.8 ± 0.6
- BC1C=NC(=C=C)C1 → BC(=C)C1=NC=CC1: -22.3 ± 0.6, 41.6 ± 0.6
- Cc1[nH+][si](C)n([O-])c1C → C/C([NH-])=C(\C)[N+]1=[Si](C)O1: 20.5 ± 0.7, 42.0 ± 0.7
- NCC(Cl)c1ccco1 → NC/C=C1/C=CC(Cl)O1: 11.9 ± 0.6, 46.4 ± 0.7
- C=NC(C)=C=NC(=C)O → C=C(O)C/N=C(/C)C#N: -32.4 ± 0.6, 46.6 ± 0.7
- CC(Cl)c1ccco1 → C/C=C1\C=CC(Cl)O1: 11.7 ± 0.6, 48.0 ± 0.6
- FCCC(Cl)c1ccco1 → FCC/C=C1\C=CC(Cl)O1: 12.3 ± 0.7, 48.7 ± 0.7
- C=C=C(C)/C(F)=C(/C)C(C)Cl → C=C(Cl)/C(C)=C(F)\C(C)=C/C: -10.6 ± 0.8, 49.3 ± 0.8
- ClCC(Cl)c1ccco1 → ClC/C=C1/C=CC(Cl)O1: 10.3 ± 0.6, 49.3 ± 0.6
- C=NC(/C=C/P)=N/C(=O)CC → C=N/C(=C/C(P)CC)N=C=O: -7.2 ± 0.8, 59.4 ± 0.8
- PC1=NN=C(C=S)SCC1 → PC1(/N=N/C(=S)C=S)CC1: 26.1 ± 0.7, 63.4 ± 2.1
- FC#CC#CC1(Cl)CO1 → FC1=C=C=C=C(Cl)OC1: 13.9 ± 0.6, 79.0 ± 0.7